[1,5] shift of a group: 12 computed examples (gas phase, no zero-point energy; closed-shell steps only; machine-learned potential)

barrier in kcal/mol
CC1=CC(F)=NC1(C)C | Cc1cc(F)n(C)c1C | 61.7 ± 0.6
N#CC1=[NH+]C=CC1CO | N#CC1(CO)C=CC=[NH+]1 | 15.8 ± 0.6
C#C/C(=N\OC)NC | CC=C=C(N=O)NC | 69.7 ± 0.6
CC1=CC(F)=NC1(C)C | CC1=NC(F)=CC1(C)C | 43.3 ± 0.6
CCSC(F)=C=NC=S | CCSS/C=N\C#CF | 40.3 ± 0.7
CNC1C=CC=C1C | CNC1(C)C=CC=C1 | 46.2 ± 0.6
C=C(C#CC(O)SN)CC | CCC(=C=C=CSN)CO | 82.5 ± 0.7
C=C/C=C(/C)SCO | CC(=S)/C=C\CCO | 52.3 ± 0.6
CC(=N)C1=C=NCNC1 | CC1=C(C#N)CNCN1 | 5.9 ± 0.6
C=C/C(C)=C(/C)CO | C=C(C)/C(C)=C\CO | 65.1 ± 0.3
CC1=CCN(C)C(C)=C1CF | CC1=NCC(C)C(C)=C1CF | 59.9 ± 0.8
CC1CCP1/C=C/C=O | CC1CCO/C=C/C=P/1 | 87.2 ± 2.1